Loss of hydrogen sulfide, calculated (gas phase, electronic energies; closed-shell steps only; machine-learned potential)

barrier in kJ/mol
CC(C)CCNS>>CC(C)CC=N.S  287 ± 9
C[C@H]1C=C[C@@]1(S)Br>>CC1=CC=C1Br.S  297 ± 9
O/N=C(/Cl)C(S)Cl>>O=N/C(Cl)=C/Cl.S  222 ± 2
SN1CCCO1>>C1=NOCC1.S  194 ± 9
CC(=C=CS)C1CC1>>C#CC(C)=C1CC1.S  282 ± 9
C/C=C(/C)C1(S)CON1C>>C/C=C(/C)C1=CON1C.S  191 ± 3
C[C@H]1CC[C@@H](C)[C@@]1(O)S>>C[C@H]1CC[C@@H](C)C1=O.S  184 ± 3
CC[C@H](S)[C@@H]1C/C1=C\N>>CC/C=C1\C\C1=C/N.S  315 ± 9
C=C(C=O)NC(=S)S>>C=C(C=O)N=C=S.S  229 ± 2
CO/C(C)=C/CS>>C=CC(=C)OC.S  211 ± 2
O/N=C(/Cl)C(S)Cl>>O=N/C(Cl)=C\Cl.S  245 ± 2
CC(=C=CS)C1CC1>>C#CC(=C)C1CC1.S  257 ± 2